Loss of isocyanic acid, calculated reaction energy and barrier (electronic energies, gas phase; products apart; closed-shell steps only; machine-learned potential, ±0.6 kcal/mol)

(reaction energy, barrier; kcal/mol)
CC(N)C#CC(N)=O | C#CC(C)N.N=C=O | 16 | 72
CC[C@H](O)[Si@](F)(Br)OC#N | CC/C(O)=[Si](/F)Br.N=C=O | 59 | 77
C=C(CO)OC#N | C=C=CO.N=C=O | 3 | 50
C=CSC(C)(N)N=C=O | C=CSC(C)=N.N=C=O | 9 | 36
CCC(CCF)C(N)=O | CCCCCF.N=C=O | 19 | 89
CC(=S)C(=O)NC(N)=O | CC(=S)C(=N)O.N=C=O | 34 | 36